Lowest calculated barriers found (electronic energies, gas phase; products apart; closed-shell steps only)

From C=C(C)COCOCN
- C=C(C)COCO.C=N: activation energy 54.5 ± 0.6 kcal/mol, energy change +16.6 ± 0.6 kcal/mol
- C=C1CCOC1.NCO: activation energy 84.5 ± 0.6 kcal/mol, energy change +4.3 ± 0.6 kcal/mol

From C#CCOCOCc1ccncc1
- C=C=C.O=COCc1ccncc1: activation energy 47.9 ± 0.9 kcal/mol, energy change -12.8 ± 0.9 kcal/mol
- C1=C(OCc2ccncc2)C1.C=O: activation energy 87.1 ± 0.9 kcal/mol, energy change +33.2 ± 0.9 kcal/mol  (loss of formaldehyde)

From COCOCC(C)=O
- C=C(C)O.COC=O: activation energy 59.3 ± 0.3 kcal/mol, energy change -3.6 ± 0.3 kcal/mol
- C=C(O)COCOC: activation energy 68.5 ± 0.3 kcal/mol, energy change +11.7 ± 0.3 kcal/mol  ([1,3] hydrogen shift)
- COCO/C=C(\C)O: activation energy 70.6 ± 0.3 kcal/mol, energy change +13.1 ± 0.3 kcal/mol  ([1,3] hydrogen shift)
- C=O.COCC(C)=O: activation energy 76.9 ± 0.3 kcal/mol, energy change +16.4 ± 0.3 kcal/mol  (loss of formaldehyde)
- CC(=O)C=O.COC: activation energy 77.0 ± 0.3 kcal/mol, energy change +14.3 ± 0.3 kcal/mol
- C.COCOC=C=O: activation energy 86.8 ± 0.3 kcal/mol, energy change +36.9 ± 0.3 kcal/mol  (loss of methane)
- CCC(=O)OCOC: activation energy 101.9 ± 0.3 kcal/mol, energy change -19.4 ± 0.3 kcal/mol

From FC(F)COCOCc1ccccc1
- C=C1C=CC=CC1.O=COCC(F)F: activation energy 61.2 ± 1.0 kcal/mol, energy change +19.0 ± 1.0 kcal/mol
- COCc1ccccc1.O=CC(F)F: activation energy 74.7 ± 1.0 kcal/mol, energy change +16.4 ± 1.0 kcal/mol
- COCC(F)F.O=Cc1ccccc1: activation energy 80.5 ± 1.0 kcal/mol, energy change +6.5 ± 1.0 kcal/mol
- CC(F)F.O=COCc1ccccc1: activation energy 102.3 ± 2.3 kcal/mol, energy change -16.6 ± 1.0 kcal/mol

From C=CCCOCOCCC
- C=CC.C=CCCOCO: activation energy 74.5 ± 0.4 kcal/mol, energy change +14.7 ± 0.4 kcal/mol  (loss of propene)
- C=CCCOC.CCC=O: activation energy 77.5 ± 0.4 kcal/mol, energy change +9.0 ± 0.4 kcal/mol
- C=CCCOC=O.CCC: activation energy 87.9 ± 0.4 kcal/mol, energy change -13.3 ± 0.4 kcal/mol
- C=CCC.CCCOC=O: activation energy 92.2 ± 2.0 kcal/mol, energy change -13.6 ± 0.4 kcal/mol

From COCOCS(C)=O
- [CH2-][S+](O)COCOC: activation energy 51.3 ± 0.6 kcal/mol, energy change +29.3 ± 0.6 kcal/mol  ([1,3] hydrogen shift)
- COCO[CH-][S+](C)O: activation energy 52.2 ± 0.6 kcal/mol, energy change +28.9 ± 0.6 kcal/mol  ([1,3] hydrogen shift)
- C=O.C=O.COSC: activation energy 78.2 ± 0.6 kcal/mol, energy change +30.6 ± 0.6 kcal/mol
- C=O.COCS(C)=O: activation energy 86.0 ± 0.6 kcal/mol, energy change +17.3 ± 0.6 kcal/mol  (loss of formaldehyde)
- COC=O.[CH2-][S+](C)O: activation energy 90.5 ± 2.1 kcal/mol, energy change +14.5 ± 0.6 kcal/mol

From CCCOCOCN(C)C
- CCCOC.CN(C)C=O: activation energy 73.6 ± 0.7 kcal/mol, energy change -8.4 ± 0.7 kcal/mol

From N#CCCOCOCBr
- C=CC#N.OCOCBr: activation energy 67.0 ± 0.6 kcal/mol, energy change +14.8 ± 0.6 kcal/mol
- COCCC#N.O=CBr: activation energy 71.9 ± 0.6 kcal/mol, energy change +8.0 ± 0.6 kcal/mol
- COCBr.N#CCC=O: activation energy 93.9 ± 2.1 kcal/mol, energy change +13.1 ± 0.6 kcal/mol
- N=C=CCOCOCBr: activation energy 95.0 ± 0.6 kcal/mol, energy change +27.5 ± 0.6 kcal/mol

From COCOCCC#N
- C=CC#N.COCO: activation energy 67.7 ± 0.6 kcal/mol, energy change +16.5 ± 0.6 kcal/mol
- COC.N#CCC=O: activation energy 77.0 ± 0.6 kcal/mol, energy change +15.7 ± 0.6 kcal/mol
- C=O.COCCC#N: activation energy 81.4 ± 0.6 kcal/mol, energy change +17.1 ± 0.6 kcal/mol  (loss of formaldehyde)
- C.C=O.N#CCC=O: activation energy 95.1 ± 0.6 kcal/mol, energy change +19.5 ± 0.6 kcal/mol
- CC(C#N)COCO: activation energy 95.2 ± 2.1 kcal/mol, energy change -8.3 ± 0.6 kcal/mol
- COCOCC=C=N: activation energy 95.5 ± 0.6 kcal/mol, energy change +30.3 ± 0.6 kcal/mol
- COC1OCCC1=N: activation energy 98.5 ± 0.6 kcal/mol, energy change 0.0 ± 0.6 kcal/mol

From CS(=O)(=O)COCOCCCO
- C=S(=O)(O)COCOCCCO: activation energy 66.3 ± 0.8 kcal/mol, energy change +46.0 ± 0.8 kcal/mol  ([1,3] hydrogen shift)
- CS1(=O)(O)COC1OCCCO: activation energy 84.9 ± 0.8 kcal/mol, energy change +56.1 ± 0.9 kcal/mol
- C=O.C=O.CS(=O)OCCCO: activation energy 88.6 ± 0.8 kcal/mol, energy change +35.7 ± 0.9 kcal/mol

From CSCOCOCC1CO1
- CSCOCOCC(C)=O: activation energy 63.7 ± 2.1 kcal/mol, energy change -30.4 ± 0.7 kcal/mol
- CSCOCOCCC=O: activation energy 64.4 ± 2.1 kcal/mol, energy change -23.4 ± 0.7 kcal/mol
- CSCOCO/C=C\CO: activation energy 68.3 ± 0.7 kcal/mol, energy change -12.8 ± 0.7 kcal/mol
- C=O.CSCOCC1CO1: activation energy 76.7 ± 0.7 kcal/mol, energy change +15.5 ± 0.7 kcal/mol  (loss of formaldehyde)
- C=C1CO1.CSCOCO: activation energy 89.8 ± 0.7 kcal/mol, energy change +18.4 ± 0.7 kcal/mol

From CCOCOCc1ccco1
- C=C1CC=CO1.CCOC=O: activation energy 55.5 ± 0.5 kcal/mol, energy change +4.7 ± 0.4 kcal/mol
- C=C1OC=CC1OCC.C=O: activation energy 71.7 ± 0.5 kcal/mol, energy change +33.4 ± 0.4 kcal/mol  (loss of formaldehyde)
- CC=O.COCc1ccco1: activation energy 82.0 ± 0.4 kcal/mol, energy change +12.0 ± 0.4 kcal/mol  (loss of acetaldehyde)
- CCOCO/C=C\C=C/C=O: activation energy 88.4 ± 0.5 kcal/mol, energy change +16.4 ± 0.5 kcal/mol
- CCOCO/C=C1/C=CCO1: activation energy 91.3 ± 0.4 kcal/mol, energy change +18.9 ± 0.4 kcal/mol  ([1,5] hydrogen shift)
- C=C.OCOCc1ccco1: activation energy 94.8 ± 2.0 kcal/mol, energy change +19.9 ± 0.4 kcal/mol  (loss of ethylene)